Lowest calculated barriers found (electronic energies, gas phase; products apart; ±0.5 kcal/mol)

From NC12CCN1C2
1. C=NCC(=C)N; activation energy 30 kcal/mol; reaction energy -18 kcal/mol
2. NC1C=NCC1; activation energy 36 kcal/mol; reaction energy -33 kcal/mol
3. NC1=CCNC1; activation energy 47 kcal/mol; reaction energy -28 kcal/mol
4. N=C1CCNC1; activation energy 55 kcal/mol; reaction energy -31 kcal/mol
5. [CH2-][N+]1=C(N)CC1; activation energy 58 kcal/mol; reaction energy 20 kcal/mol
6. N=C1CC=NC1.[H][H]; activation energy 58 kcal/mol; reaction energy -5 kcal/mol
7. C=C.NC1=NC1; activation energy 82 kcal/mol; reaction energy 19 kcal/mol